Computed reactions and their energies (gas phase, no zero-point energy; products apart; closed-shell steps only; from a machine-learned potential, ±0.5 kcal/mol)

reaction, reaction energy (kcal/mol)
CC(O)(CN)CN>>C=C(CN)CN.O  +20.2
CC(O)(CN)CN>>C/C(=C\N)CN.O  +14.3
CC(O)(CN)CN>>CC1(CN)CN1.O  +26.4
CC(O)(CN)CN>>C.NCC(=O)CN  +12.0
CC(O)(CN)CN>>CC(=O)CN.CN  +15.4
CC(O)(CN)CN>>C=N.CC(O)CN  +25.7